[1,3] hydrogen shift, calculated (gas phase, no zero-point energy; closed-shell steps only; from a machine-learned potential)

(barrier, reaction energy; kcal/mol)
CNC(=O)SC1CS1 | C/N=C(/O)SC1CS1 | 48.0 ± 0.6 | 16.3 ± 0.6
C[C@H](N)[Si@H](S)CO | CC([NH3+])[Si-](S)CO | 50.3 ± 0.5 | 29.9 ± 0.5
C=CNC#CC(C)=S | C=CNC#CC(=C)S | 58.5 ± 0.6 | 8.1 ± 0.6
CC(=S)SC(Br)=C=S | C=C(S)SC(Br)=C=S | 59.6 ± 0.6 | 9.2 ± 0.6
C=CNC(=C=S)OCC | C/C=N/C(=C=S)OCC | 60.4 ± 0.6 | -8.1 ± 0.6
CC(N)/C=C\F | CC([NH3+])/[C-]=C\F | 65.7 ± 0.4 | 62.2 ± 0.4
NC1=CN=C=C1 | N=C1C=C=NC1 | 68.7 ± 2.1 | 3.1 ± 2.0
CCC(F)C(C)=O | C=C(O)C(F)CC | 70.1 ± 0.5 | 11.2 ± 0.5
O=C(CO)[C@H]1C[Si@H]1Br | O/C=C(/O)[C@H]1C[Si@H]1Br | 70.2 ± 0.6 | 18.8 ± 0.6
CNCOC(=O)CC(C)N | CNCO/C(O)=C\C(C)N | 75.0 ± 0.7 | 28.1 ± 0.7